Computed reactions, easiest found (gas phase, no zero-point energy; relative to the pair in contact; products in contact; from a machine-learned potential, ±0.7 kcal/mol)

From O=[N+]([O-])C1CN1.[N-]=[N+]=[N-]
  C1=NC1.O=N[O-].[N-]=[N+]=N   barrier 27.6 kcal/mol, ΔE 23.2 kcal/mol
  O=N[O-].[N-]=[N+]=NCC=N   barrier 31.0 kcal/mol, ΔE -5.4 kcal/mol
  [N-]=[N+]=NC(C[NH-])[N+](=O)[O-]   barrier 38.1 kcal/mol, ΔE 23.0 kcal/mol
  O=N[O-].[N-]=[N+]=NC1CN1   barrier 45.1 kcal/mol, ΔE 12.6 kcal/mol

---

From C1CN1.[N-]=[N+]=[N-]
  [N-]=[N+]=NCC[NH-]   barrier 37.6 kcal/mol, ΔE 30.2 kcal/mol
  [NH-]/N=N\C1CN1   barrier 65.9 kcal/mol, ΔE 19.8 kcal/mol